Computed reactions, easiest found (gas phase, no zero-point energy; products apart; closed-shell steps only; from a machine-learned potential)

reaction, barrier, reaction energy (eV)
CB1[C@H](F)C(Cl)=C=C(F)[C@@H]1O>>CB(F)C(F)C(Cl)=C=C=CO,1.63 ± 0.03,-2.00 ± 0.03
CB1[C@H](F)C(Cl)=C=C(F)[C@@H]1O>>CB1[C@H](F)C(Cl)=C[C@]2(F)O[C@H]12,2.44 ± 0.03,-1.32 ± 0.03
CB1[C@H](F)C(Cl)=C=C(F)[C@@H]1O>>CB1C(O)=C=C=C(Cl)C1F.F,3.09 ± 0.03,0.87 ± 0.03
C/C=N/C=C(/C)N>>C[C@H]1N=C[C@@]1(C)N,2.33 ± 0.02,0.70 ± 0.02
C/C=N/C=C(/C)N>>C=CN/C=C(/C)N,3.02 ± 0.02,0.37 ± 0.02
C/C=N/C=C(/C)N>>C=C(N)/C=N/CC,3.84 ± 0.02,0.23 ± 0.02
C=CC(=C=NS)C(=C)C>>C=CC1=C(C)C/C1=N\S,1.20 ± 0.03,-0.41 ± 0.03
C=CC(=C=NS)C(=C)C>>C=C(C)C1=CC/C1=N\S,1.23 ± 0.03,-0.38 ± 0.03
C=CC(=C=NS)C(=C)C>>C=C(C)/C(C#[N+][S-])=C/C,1.40 ± 0.03,-0.73 ± 0.03
C=C1C=NN=C1SN=O>>[O-]N1CC2=CN=NC2=[S+]1,1.14 ± 0.03,0.61 ± 0.09
C=C1C=NN=C1SN=O>>C=C1[C]NN=C1SN=O,3.26 ± 0.03,1.17 ± 0.03
C=C1C=NN=C1SN=O>>CC1=C=NN=C1SN=O,4.74 ± 0.03,2.63 ± 0.03
C[C@H](C#N)C1=NCC[C@H]1F>>C/C(C#N)=C1/NCCC1F,2.85 ± 0.03,-0.09 ± 0.03
C[C@H](C#N)C1=NCC[C@H]1F>>CC(C#N)C1=CCC=N1.F,2.98 ± 0.03,0.42 ± 0.03
C[C@H](C#N)C1=NCC[C@H]1F>>C[C@H](C#N)[C@H]1N2CC[C@]12F,3.73 ± 0.09,1.60 ± 0.03
C[C@H](C#N)C1=NCC[C@H]1F>>C[C@H](C#N)C1=NC[C@@H](F)C1,3.85 ± 0.03,-0.12 ± 0.03
NCCCC1(Cl)CC1>>Cl.NCCC=C1CC1,2.82 ± 0.02,1.26 ± 0.02
NCCCC1(Cl)CC1>>C=CC(Cl)CCCN,3.00 ± 0.02,-0.25 ± 0.02
NCCCC1(Cl)CC1>>CC/C(Cl)=C/CCN,3.20 ± 0.09,-0.41 ± 0.02
NCCCC1(Cl)CC1>>C=CCC1(Cl)CC1.N,3.22 ± 0.02,0.66 ± 0.02
NCCCC1(Cl)CC1>>NCCC[C@H]1C[C@H]1Cl,3.95 ± 0.02,0.11 ± 0.02